Computed activation energies (gas phase, no zero-point energy; relative to separate molecules; ±0.7 kcal/mol)

CP(C)[SiH2]Cl.O=[O+][O-]
* CP1(C)([SiH2]Cl)OOO1, barrier -1.0 kcal/mol  ([3+1] cycloaddition)